Easiest reactions found, calculated (gas phase, electronic energies; reactants and products apart; closed-shell steps only)

reaction, barrier, reaction energy (kcal/mol)
O=CC1SC1=O.OC(S)C#CS>>O=C1S[C@@H]1[C@@H](O)C(=C=S)[C@@H](O)S,10.9 ± 0.9,-31.6 ± 0.8
O=CC1SC1=O.OC(S)C#CS>>O=C[C@@H]1S[C@@]1(O)C(=C=S)[C@H](O)S,22.6 ± 0.9,-33.3 ± 0.9
O=CC1SC1=O.OC(S)C#CS>>O=C1S[C@@H]1[C@H](O)C(S)=C=C(O)S,28.7 ± 0.8,-21.2 ± 0.8
O=CC1SC1=O.OC(S)C#CS>>O=C[C@@H]1SC([C@H](O)S)=C(S)C1=O,29.9 ± 0.8,-70.0 ± 0.8
O=CC1SC1=O.OC(S)C#CS>>O=C1S[C@@H]1COC(=C=S)[C@@H](O)S,35.8 ± 0.8,-14.9 ± 0.8
CC#CCCNCC>>C=C=CC.C=NCC,51.0 ± 0.6,22.3 ± 0.6
CC#CCCNCC>>C=C=C(C)CNCC,67.1 ± 0.6,1.5 ± 0.6
CC#CCCNCC>>CCNC(C)=C1CC1,74.4 ± 0.6,0.9 ± 0.6
CC#CCCNCC>>C=NCC.CC#CC,75.7 ± 2.1,18.3 ± 0.6
CC#CCCNCC>>C.C=NCCC#CC,86.3 ± 2.1,16.4 ± 0.6
N[C@@H]1CC(=O)[C@H]1O>>C=C(O)C(O)C=N,32.4 ± 0.5,-1.4 ± 0.5
N[C@@H]1CC(=O)[C@H]1O>>C=C=O.N/C=C/O,45.4 ± 0.5,23.8 ± 0.5
N[C@@H]1CC(=O)[C@H]1O>>N.O=C1C=CC1O,55.0 ± 0.5,18.5 ± 0.5
N[C@@H]1CC(=O)[C@H]1O>>N.O=C1CC=C1O,56.2 ± 0.5,11.5 ± 0.5
N[C@@H]1CC(=O)[C@H]1O>>N[C@@H]1C[C@]1(O)C=O,58.1 ± 0.5,4.4 ± 0.5
C[C@@H](N)[C@]1(N)O[C@H](CS)O1>>CC(N)C(N)=O.O=CCS,20.2 ± 0.7,-11.4 ± 0.7
C1=CC2(CN2)O1.O=C1OSC2=C1N2>>N=C1[C]SOC1=O.O=C/C=C1/CN1,23.5 ± 0.9,-63.1 ± 0.9
CON1NO1.O=C1C=C1>>CON1ON1C1(O)C=C1,41.1 ± 0.7,-11.7 ± 0.6
N[C@@]1(N2C[C@@H]2O)OC=C(Br)O1>>[NH2+]=C(O/C=C(\[O-])Br)N1CC1O,11.0 ± 0.8,5.9 ± 0.8
N[C@@]1(N2C[C@@H]2O)OC=C(Br)O1>>N=C(O[C@@H](Br)C=O)N1C[C@@H]1O,27.7 ± 0.8,-5.0 ± 0.8
N[C@@]1(N2C[C@@H]2O)OC=C(Br)O1>>N=C(O/C(Br)=C\O)N1CC1O,32.0 ± 0.8,3.2 ± 0.8
C=C(O)BOC>>C=CB(O)OC,55.7 ± 0.4,-41.6 ± 0.4
C=C(O)BOC>>COBC(C)=O,63.7 ± 0.4,-0.7 ± 0.4
C=C(O)BOC>>COB1CC1O,66.9 ± 0.4,28.6 ± 0.4
C=C(O)BOC>>B1CO1.C=CO,76.2 ± 0.4,45.8 ± 0.4
C=C(O)BOC>>C.C=C(O)B=O,79.6 ± 0.4,-5.5 ± 0.4
C=C(O)BOC>>C#CBOC.O,79.9 ± 0.4,26.1 ± 0.4
C=C(O)BOC>>C=C1BOCO1.[H][H],107.7 ± 0.4,24.1 ± 0.4